Easiest reactions found, calculated (gas phase, no zero-point energy; reactants and products apart; closed-shell steps only)

reaction, barrier, reaction energy (kcal/mol)
COOCN>>CO.NC=O,44.1 ± 2.0,-62.1 ± 0.3
COOCN>>C=N.COO,54.4 ± 0.3,23.2 ± 0.3
COOCN>>NCOCO,65.7 ± 2.1,-59.7 ± 0.3
COOCN>>COCON,66.9 ± 2.0,-15.3 ± 0.4
C1=CCC=C1.COOCC=O>>COOC[C@@H]1O[C@H]2C=C[C@@H]1C2,22.5 ± 0.5,-10.7 ± 0.5
C1=CCC=C1.COOCC=O>>O=CCOOCC1C=CCC1,57.7 ± 0.5,-20.7 ± 0.4